Lowest calculated barriers found (gas phase, no zero-point energy; reactants and products apart; closed-shell steps only)

Start: C=C(S)C(=O)O.CC=C(C)C

| product | reaction energy (kcal/mol) | barrier (kcal/mol) |
|---|---|---|
| CCC(C)(C)CC(=S)C(=O)O | -19.0 ± 0.8 | 24.3 ± 0.8 |
| C=C(C)[C@H](C)C[C@@H](S)C(=O)O | -19.9 ± 0.8 | 26.1 ± 0.8 |
| C=C(S)C(=O)OC(C)(C)CC | -16.2 ± 0.8 | 29.6 ± 0.8 |
| C=CC(C)(C)C(C)(S)C(=O)O | -16.6 ± 0.8 | 33.5 ± 0.8 |
| C=C(S)C(=O)OC(C)C(C)C | -15.0 ± 0.8 | 35.3 ± 0.8 |
| C=C(C)[C@H](C)[C@@](C)(S)C(=O)O | -19.3 ± 0.8 | 37.2 ± 0.8 |
| C=C(C)C(C)C(O)(O)C(=C)S | 1.5 ± 0.8 | 39.9 ± 0.8 |

Start: BC=C=CCC.COCSCN

| product | reaction energy (kcal/mol) | barrier (kcal/mol) |
|---|---|---|
| B/C=[C-]\C(CC)[NH2+]CSCOC | 39.6 ± 0.9 | 48.4 ± 0.9 |

Start: CC1CC(Cl)=NCO1

| product | reaction energy (kcal/mol) | barrier (kcal/mol) |
|---|---|---|
| C=NC(=C)Cl.CC=O | 33.9 ± 0.6 | 56.4 ± 0.6 |
| C/C=C/C(Cl)=N\CO | 15.6 ± 0.6 | 69.5 ± 0.6 |
| C=CC/C(Cl)=N\CO | 20.3 ± 0.6 | 73.9 ± 0.6 |
| C=NC(Cl)CC(C)=O | 5.2 ± 0.6 | 81.1 ± 0.6 |
| CCC/C(Cl)=N\C=O | 0.6 ± 0.6 | 96.9 ± 2.1 |

Start: C=CC1(F)CCSC(=C=O)O1

| product | reaction energy (kcal/mol) | barrier (kcal/mol) |
|---|---|---|
| O=C1C/C=C(\F)CCSC1=O | -16.3 ± 0.8 | 39.6 ± 0.8 |
| C=CC1(F)CCSC(=O)C1=O | -21.1 ± 0.8 | 45.2 ± 2.2 |
| C=C/C(F)=C/CSC(=O)C=O | -9.1 ± 0.8 | 55.9 ± 0.8 |
| C=C/C(F)=C\CSC(=O)C=O | -5.1 ± 0.8 | 57.3 ± 0.8 |
| C=CC(F)(C=C)OC(=S)C=O | 7.8 ± 0.8 | 60.5 ± 0.8 |
| C=C[C@]1(F)CC[C@@]2(O1)SC2=O | -12.6 ± 0.8 | 64.5 ± 2.1 |

Start: C/C(=C/CN)SN(C)O

| product | reaction energy (kcal/mol) | barrier (kcal/mol) |
|---|---|---|
| C/C(CCN)=[S+]/N(C)[O-] | 21.5 ± 0.6 | 29.3 ± 0.6 |
| CC(=S)CCN.CN=O | 12.1 ± 0.6 | 30.6 ± 0.6 |

Start: N=C(F)C=O.OC1(S)C=CC1

| product | reaction energy (kcal/mol) | barrier (kcal/mol) |
|---|---|---|
| N[C@](F)(C=O)S[C@@]1(O)C=CC1 | -17.3 ± 0.8 | 34.7 ± 0.8 |
| O/C=C(/F)NSC1(O)C=CC1 | 2.5 ± 0.8 | 40.7 ± 2.1 |